[R]C1=CCC1 with hydroxylamine (addition): calculated barriers for 6 substituents R (gas phase, no zero-point energy; relative to separate molecules; closed-shell steps only; lowest routes found; ±0.6 kcal/mol)

R = cyano: N#CC1=CCC1.NO → N#C[C@H]1CC[C@@H]1NO

| R | barrier (kcal/mol) | reaction energy (kcal/mol) |
|---|---|---|
| carbamoyl | 40.4 | -28.0 |
| fluoromethyl | 42.5 | -26.1 |
| cyano | 38.4 | -24.8 |
| difluoromethyl | 43.3 | -29.0 |
| 4-pyridyl | 44.1 | -22.2 |
| 2-thienyl | 46.7 | -22.1 |